Easiest reactions found, calculated (electronic energies, gas phase; products apart; from a machine-learned potential, ±2 kJ/mol)

product, reaction energy, barrier (kJ/mol)

Reactions of O[C@@H]1NC[C@H]2C[C@]21F
NC[C@H]1C[C@@]1(F)C=O	21	172
F[C@]12C=NC[C@H]1C2.O	41	229  (loss of water)
O=CNC[C@H]1C[C@@H]1F	-33	317
OC1CNC=C(F)C1	-51	348
F.OC1NCC2=C1C2	249	389  (loss of hydrogen fluoride)

---

Reactions of C=C/C(COCO)=N/OC
C=C/C(CO)=N/OC.C=O	63	200  (loss of formaldehyde)